Calculated reaction energies (gas phase, electronic energies; relative to separate molecules; from a machine-learned potential, ±0.8 kcal/mol)

**C/N=N\C=O.CC(F)C(O)=S**

| product | reaction energy (kcal/mol) | kind |
|---|---|---|
| C/N=N\[C@H](O)SC(=O)[C@H](C)F | -16.9 | addition |
| C[C@H](F)[C@H](O)SN(C)N=C=O | -16.3 | addition |